Loss of chloromethane, calculated (gas phase, no zero-point energy; products apart; closed-shell steps only; machine-learned potential, ±0.6 kcal/mol)

(reaction energy, barrier; kcal/mol)
- CC/C(C)=C(\Cl)OC → CCC(C)=C=O.CCl: +7.2, 76.6
- C[C@@H](O)[C@@H](O)CCl → CC(O)C=O.CCl: +17.0, 94.6
- OCC[C@@H](O)[C@@H](O)CCl → CCl.O=CC(O)CCO: +17.2, 96.2
- CP(C)C[C@@H](O)[C@H](O)CCl → CCl.CP(C)CC(O)C=O: +18.5, 93.1
- CC[C@@](O)(CCl)[C@@H](C)O → CCC(=O)C(C)O.CCl: +11.7, 93.9
- O[C@@H](C[SiH3])[C@@H](O)CCl → CCl.O=CC(O)C[SiH3]: +17.2, 95.6